[4+2] cycloaddition: 10 computed examples (gas phase, no zero-point energy; relative to separate molecules; from a machine-learned potential, ±0.8 kcal/mol)

(barrier; kcal/mol)
C/C=C/C=C=O.C/C=N/C=C=S | C/C=N/[C@H]1C(=S)C(=O)C=C[C@@H]1C | 26.8
C#CC1=CCC1.Clc1nnn[nH]1 | Cl[C@]12C=C=C3CC[C@@H]3N1N=NN2 | 40.8
C=C1N[SiH]1C.O=C=C/C=N/S | C[Si@H]1N[C@@]12CN(S)C=CC2=O | 18.1
C=C1COC=N1.C=CCC(N)=O | NC(=O)C[C@H]1CC2=N[C@H](C1)OC2 | 41.0
C=C1NOC1=N.ClC1(Br)C=CC1 | Cl[C@]1(Br)C[C@H]2NC3=C(C[C@H]21)NO3 | 30.2
CC1C=CN=N1.COC(=N)O | CO[C@]1(O)N[C@H]2C=NN1[C@@H]2C | 38.1
C#CC1=CCC1.Clc1nnn[nH]1 | Cl[C@]12NN=NN1C=C=C1CC[C@H]12 | 39.3
C=C(N)N=C=O.CC(Cl)C#CN | CC(Cl)C1=C(N)C(=O)N=C(N)C1 | 17.4
CC1=C(C)OC=N1.O=C1OSS1 | CC1=N[C@H]2O[C@]1(C)O[C@@]21OSS1 | 34.9
C=C1COC=N1.C=CCC(N)=O | NC(=O)C[C@H]1CCC2=N[C@@H]1OC2 | 39.8